Isomers by computed energy, kJ/mol (gas phase, electronic energies; best shapes found)

isomer,energy
CCC[C@@]1(C)CSC[C@H]1C=O,0
CCC[C@@]1(C)CSC[C@@H]1C=O,3 ± 3
C[C@@H]1C[C@@H](C=O)[C@](C)(CS)C1,3 ± 3
CCCC1(C)CSC/C1=C\O,31 ± 3
C=C(C=O)C(C)(CS)CCC,66 ± 3

isomer,energy
C/C=C1/N=C(C)N=C=C1Cl,0
C=C(N=C=CC)N=C=CCl,51 ± 3
CC=C=N/C(C)=N\C#CCl,73 ± 3
CC#C/N=C(/C)NC#CCl,91 ± 3
C=CC1=NC1(C)NC#CCl,146 ± 3

isomer,energy
CCC(C)(O)C(=S)CS,0
CC[C@@](C)(O)[C@@]1(S)CS1,3 ± 3
CCC(C)(O)/C(S)=C\S,22 ± 3
CC[C@@]1(C)O[C@@]1(S)CS,55 ± 3

isomer,energy
CO/C(C)=C(\O)C(C)CS,0
CO[C@@H]1C[C@@]1(O)[C@@H](C)CS,57 ± 3
C[OH+][CH-]CC(=O)C(C)CS,283 ± 3

isomer,energy
C=C/C=C\C(=O)F,0
FC1C=CC=CO1,32 ± 2
FC1=CC=CCO1,58 ± 2
F[C@@]12C=CC[C@@H]1O2,100 ± 2
F[C@@]12C[C@@H]1C=CO2,117 ± 2

isomer,energy
N=CC(=N)O,0
N=CN[C]O,136 ± 1
O[C@]12N[C@H]1N2,322 ± 1

isomer,energy
C=C=C(Br)C(=N)N,0
C=C=C/N=C(/N)Br,15 ± 2
C=C=C1NC1(N)Br,156 ± 2
C=C=C([NH-])C(=[NH2+])Br,182 ± 2

isomer,energy
CC1=CC[C@@H](O)[C@@H]1N,0
C[C@@]12CC[C@@H](O)[C@@H]1N2,37 ± 2
C/C=C(/C)C(N)C=O,37 ± 2
C/C(=C/CC=O)CN,47 ± 2
C=C[C@@H](C)[C@@H](N)C=O,49 ± 2
C/C=C/CC(O)C=N,50 ± 2
C/C(C=N)=C/CCO,55 ± 2
C[C@@]12CC[C@@H](O1)[C@@H]2N,63 ± 2

isomer,energy
C[C@@H]1S[C@]1(C)F,0
CC(=S)C(C)F,1 ± 2
C/C(F)=C(/C)S,7 ± 2

isomer,energy
CCCC(C)([SiH3])COC=O,0
CC[C@H]1[C@@H](O)OC[C@@]1(C)[SiH3],20 ± 3
CC[C@@H](C=O)[C@](C)([SiH3])CO,59 ± 3
CC/C(=C\O)C(C)([SiH3])CO,83 ± 3